Computed barriers and reaction energies (electronic energies, gas phase; products apart; from a machine-learned potential)

C1=C[O:3][CH:2]([SH:1])N1>>C(=C/[OH:3])/N[CH:2]=[S:1]
broken S1–H4, C2–O3; formed O3–H4
Ea = 104 ± 2 kJ/mol; reaction energy -49 ± 2 kJ/mol

C1=C[NH:3][CH:2]([SH:1])O1>>[SH2:1].c1c[n:3][cH:2]o1
broken S1–C2, N3–H4; formed S1–H4
Ea = 107 ± 2 kJ/mol; reaction energy -35 ± 2 kJ/mol

C1=C[NH:2]C([SH:1])O1>>C1=C[NH2+:2]C([S-:1])O1
broken S1–H3; formed N2–H3
Ea = 126 ± 2 kJ/mol; reaction energy +89 ± 2 kJ/mol

C1=[CH:2]OC([SH:1])N1>>C1=[NH+]C([S-:1])O[CH2:2]1
broken S1–H3; formed C2–H3
Ea = 146 ± 2 kJ/mol; reaction energy +81 ± 2 kJ/mol

C=NC(NC=[C:2]=N)=[CH2:1]>>C=NC1=[NH+][CH-][C:2](=N)[CH2:1]1
formed C1–C2
Ea = 94 ± 3 kJ/mol; reaction energy -66 ± 9 kJ/mol

C=C(N[CH:3]=C=[NH:4])[N:2]=[CH2:1]>>C=C1N[CH:3](C#[N:4])[CH2:1][NH:2]1
broken N4–H5; formed C1–C3, N2–H5
Ea = 132 ± 3 kJ/mol; reaction energy -182 ± 2 kJ/mol

C=N[C:1](N[CH:3]=C=[NH:4])=[CH2:2]>>C=N[C@:1]1([CH3:2])N[C@H:3]1C#[N:4]
broken N4–H5; formed C1–C3, C2–H5
Ea = 162 ± 2 kJ/mol; reaction energy -91 ± 2 kJ/mol

C=C(N=[CH2:1])N[CH:2]=C=N>>C=C1[N-][CH2:1][CH:2](C#[NH+])N1
formed C1–C2
Ea = 165 ± 9 kJ/mol; reaction energy +92 ± 9 kJ/mol

C=NC(=[CH2:1])[NH:2]C=C=N>>C=N/C([CH3:1])=[N:2]\C=C=N
broken N2–H3; formed C1–H3
Ea = 243 ± 2 kJ/mol; reaction energy -39 ± 2 kJ/mol